Calculated reaction energies (electronic energies, gas phase; reactants and products apart; closed-shell steps only)

F[B:2](F)[F:3].NC(=O)CO[CH3:1] → F[BH:2]F.NC(=O)CO[CH2:1][F:3] (exchange): broken C1–H4, B2–F3; formed C1–F3, H4–B2; ΔE 1.94 ± 0.03 eV

COCC[C:1](O)=[O:2].F[B:3](F)[F:4] → COCC[C:1](O)([O:2][B:3](F)F)[F:4] (two become one): broken B3–F4; formed C1–F4, O2–B3; ΔE 0.27 ± 0.03 eV

C1=[CH:2]C[CH:3]=C1.CO[CH2:1]C → CO[C@H:1](C)[C@@H:2]1C=C[CH2:3]C1 (addition): broken C1–H4; formed C1–C2, H4–C3; ΔE -0.90 ± 0.02 eV

C1=[CH:2]C[CH:3]=C1.CCO[CH3:1] → CCO[CH2:1][CH:2]1C=C[CH2:3]C1 (addition): broken C1–H4; formed C1–C2, H4–C3; ΔE -0.92 ± 0.02 eV

C1=[CH:2]C[CH:3]=C1.COC[CH3:1] → COC[CH2:1][CH:2]1C=C[CH2:3]C1 (addition): broken C1–H4; formed C1–C2, H4–C3; ΔE -0.79 ± 0.02 eV

C1=C[CH:4]=[CH:3]C1.CC[O:1][CH3:2] → CC[O:1][C@H:4]1C=CC[C@H:3]1[CH3:2] (two become one): broken O1–C2; formed O1–C4, C2–C3; ΔE -0.95 ± 0.02 eV

C1=[CH:2]C[CH:3]=C1.CO[CH2:1]S(C)=O → CO[CH:1](S(C)=O)[CH:2]1C=C[CH2:3]C1 (addition): broken C1–H4; formed C1–C2, H4–C3; ΔE -0.91 ± 0.03 eV

C1=C[CH:4]=[CH:3]C1.CO[CH2:1]S(C)=[O:2] → CO[CH-:1][S+](C)[O:2][CH:4]1C=CC[CH2:3]1 (addition): broken C1–H5; formed O2–C4, H5–C3; ΔE 0.71 ± 0.03 eV

C1=C[CH:3]=[CH:4]C1.CO[CH2:1]S(C)=[O:2] → CO[CH-:1][S+](C)[O:2][CH:4]1CC=C[CH2:3]1 (addition): broken C1–H5; formed O2–C4, H5–C3; ΔE 0.72 ± 0.03 eV

C1=C[CH:3]=[CH:4]C1.COCS([CH3:1])=[O:2] → COC[S+]([CH2-:1])[O:2][CH:4]1CC=C[CH2:3]1 (addition): broken C1–H5; formed O2–C4, H5–C3; ΔE 0.78 ± 0.03 eV

C1=[CH:2]C[CH:3]=C1.CO[CH3:1] → CO[CH2:1][CH:2]1C=C[CH2:3]C1 (addition): broken C1–H4; formed C1–C2, H4–C3; ΔE -0.92 ± 0.01 eV

C1=C[CH:4]=[CH:3]C1.C[O:1][CH3:2] → C[O:1][C@H:4]1C=CC[C@H:3]1[CH3:2] (two become one): broken O1–C2; formed O1–C4, C2–C3; ΔE -0.98 ± 0.01 eV

C1=[CH:3]C[CH:4]=C1.COCC[CH:1]=[CH2:2] → COCC[C@@H:1]1[CH2:2][C@@H:3]2C=C[C@H:4]1C2 ([4+2] cycloaddition): formed C1–C4, C2–C3; ΔE -1.22 ± 0.02 eV

CO[CH3:1].[N+](=[CH2:2])=[N-:3] → CO[CH2:1]/[N:3]=N\[CH3:2] (addition): broken C1–H4; formed C1–N3, H4–C2; ΔE -0.45 ± 0.02 eV

CO[CH3:1].[N+](=[CH2:2])=[N-:3] → CO[CH2:1][CH2:2]N=[NH:3] (addition): broken C1–H4; formed C1–C2, H4–N3; ΔE -0.79 ± 0.02 eV

COC.[N+](=[CH2:1])=[N-:2] → COC.[N+](#[CH:1])[NH-:2] (hydrogen shift, carried by another molecule): broken C1–H3; formed N2–H3; ΔE 1.04 ± 0.02 eV

C=[N+]=[N-:3].C[O:1][CH3:2] → C=N[N:3]([O:1]C)[CH3:2] (two become one): broken O1–C2; formed O1–N3, C2–N3; ΔE 0.34 ± 0.02 eV

COCC[CH:1]=[CH2:2].C[NH:3]C → COCC[CH:1]([CH3:2])[N:3](C)C (addition): broken N3–H4; formed C1–N3, C2–H4; ΔE -0.88 ± 0.03 eV

C=CCC[O:1][CH3:2].C[NH:3]C → C=CCC[OH:1].C[N:3](C)[CH3:2] (exchange): broken O1–C2, N3–H4; formed O1–H4, C2–N3; ΔE -0.30 ± 0.03 eV

CN[CH3:3].COCC[CH:1]=[CH2:2] → CN[CH2:3][CH2:2][CH2:1]CCOC (addition): broken C3–H4; formed C1–H4, C2–C3; ΔE -1.06 ± 0.03 eV